Easiest reactions found, calculated (gas phase, electronic energies; reactants and products apart; closed-shell steps only; from a machine-learned potential)

reactant: CN[C@H](O)[C@@H](C)[SiH3]
product: C/C=C\NC.O[SiH3]
barrier: 27 ± 1 kcal/mol
reaction energy: -7 ± 1 kcal/mol

reactant: CN[C@H](O)[C@@H](C)[SiH3]
product: CC([SiH3])C=O.CN
barrier: 38 ± 1 kcal/mol
reaction energy: 12 ± 1 kcal/mol

reactant: CN[C@H](O)[C@@H](C)[SiH3]
product: CC[SiH3].CNC=O
barrier: 69 ± 1 kcal/mol
reaction energy: -2 ± 1 kcal/mol

reactant: CN[C@H](O)[C@@H](C)[SiH3]
product: C/N=C/O.CC[SiH3]
barrier: 95 ± 1 kcal/mol
reaction energy: 10 ± 1 kcal/mol

reactant: C=C(NC)C(C)/C=C/N
product: C/N=C1\C[C@H](N)C[C@@H]1C
barrier: 56 ± 1 kcal/mol
reaction energy: -17 ± 1 kcal/mol

reactant: C=C(NC)C(C)/C=C/N
product: C/N=C1\C[C@H](N)C[C@H]1C
barrier: 57 ± 1 kcal/mol
reaction energy: -18 ± 1 kcal/mol

reactant: C=C(NC)C(C)/C=C/N
product: C/N=C(/C)C(C)/C=C/N
barrier: 63 ± 1 kcal/mol
reaction energy: -2 ± 1 kcal/mol

reactant: C=C(NC)C(C)/C=C/N
product: C=C(NC)C(C)CC=N
barrier: 68 ± 1 kcal/mol
reaction energy: -1 ± 1 kcal/mol

reactant: CC(N)(O)P1N=CCC=N1
product: CC(N)(O)[PH]1=NC=CC=N1
barrier: 32 ± 1 kcal/mol
reaction energy: 2 ± 1 kcal/mol

reactant: CC(N)(O)P1N=CCC=N1
product: CC(=O)P1N=CCC=N1.N
barrier: 41 ± 1 kcal/mol
reaction energy: 13 ± 1 kcal/mol

reactant: CC(N)(O)P1N=CCC=N1
product: C#N.C=C/N=P/C(C)(N)O
barrier: 49 ± 1 kcal/mol
reaction energy: 43 ± 1 kcal/mol

reactant: CC(N)(O)P1N=CCC=N1
product: CC(=N)P1N=CCC=N1.O
barrier: 56 ± 1 kcal/mol
reaction energy: 13 ± 1 kcal/mol

reactant: CC(N)(O)P1N=CCC=N1
product: CC(N)O.c1cnpnc1
barrier: 58 ± 1 kcal/mol
reaction energy: 5 ± 1 kcal/mol

reactant: C=NCNOC.CNC(=S)C=O
product: CNC(=S)C(O)C/N=C/NOC
barrier: 31 ± 1 kcal/mol
reaction energy: -27 ± 1 kcal/mol

reactant: C=NCNOC.CNC(=S)C=O
product: CNC(=C=O)SCNCNOC
barrier: 41 ± 1 kcal/mol
reaction energy: 7 ± 1 kcal/mol

reactant: C=C(C)[C@H](C)[C@H]1C[C@H]1CC
product: C=C(C)C(C)/C=C\CCC
barrier: 71 ± 2 kcal/mol
reaction energy: -6 ± 1 kcal/mol

reactant: C=C(C)[C@H](C)[C@H]1C[C@H]1CC
product: CC=C(C)C.CCC1C=C1
barrier: 75 ± 1 kcal/mol
reaction energy: 49 ± 1 kcal/mol

reactant: C=C(C)[C@H](C)[C@H]1C[C@H]1CC
product: C=C(C)C(C)/C(C)=C\CC
barrier: 76 ± 2 kcal/mol
reaction energy: -8 ± 1 kcal/mol

reactant: NC[C@H]1C[C@@H](Cl)OC(=O)N1
product: NC[C@H]1C[C@@H](Cl)OC(O)=N1
barrier: 49 ± 1 kcal/mol
reaction energy: 13 ± 1 kcal/mol

reactant: NC[C@H]1C[C@@H](Cl)OC(=O)N1
product: Cl.NCC1C=COC(=O)N1
barrier: 50 ± 1 kcal/mol
reaction energy: 16 ± 1 kcal/mol

reactant: NC[C@H]1C[C@@H](Cl)OC(=O)N1
product: O[C@@]12NC[C@@H](C[C@@H](Cl)O1)N2
barrier: 54 ± 1 kcal/mol
reaction energy: 15 ± 1 kcal/mol

reactant: NC[C@H]1C[C@@H](Cl)OC(=O)N1
product: NC[C@@H](C[C@H](O)Cl)N=C=O
barrier: 66 ± 1 kcal/mol
reaction energy: 12 ± 1 kcal/mol

reactant: NC[C@H]1C[C@@H](Cl)OC(=O)N1
product: NCC(/C=C/Cl)NC(=O)O
barrier: 79 ± 1 kcal/mol
reaction energy: 7 ± 1 kcal/mol

reactant: NC[C@H]1C[C@@H](Cl)OC(=O)N1
product: NCC(CC(=O)Cl)NC=O
barrier: 82 ± 1 kcal/mol
reaction energy: 4 ± 1 kcal/mol

reactant: C=C1NCS1.CCC(N)(S)S
product: CC[C@](N)(S)SC[C@H]1NCS1
barrier: 68 ± 1 kcal/mol
reaction energy: -18 ± 1 kcal/mol

reactant: CC(C)=CC(C)(CO)N(C)N
product: C=[N+]([NH-])C(C)(C=C(C)C)CO.[H][H]
barrier: 72 ± 1 kcal/mol
reaction energy: 47 ± 1 kcal/mol

reactant: CC(C)=CC(C)(CO)N(C)N
product: C=C(C)/C=C(\C)N(C)N.CO
barrier: 83 ± 1 kcal/mol
reaction energy: 24 ± 1 kcal/mol

reactant: CC(C)=CC(C)(CO)N(C)N
product: CC(C)[C@H]1OC[C@@]1(C)N(C)N
barrier: 85 ± 1 kcal/mol
reaction energy: 10 ± 1 kcal/mol

reactant: CC(C)=CC(C)(CO)N(C)N
product: C/N=C(/C=C(C)C)CO.CN
barrier: 107 ± 2 kcal/mol
reaction energy: 2 ± 1 kcal/mol